Calculated reactions (gas phase, no zero-point energy; relative to the pair in contact; products in contact; closed-shell steps only; machine-learned potential, ±0.8 kcal/mol)

reactant: O=[C:1](CB(O)O)[Cl:2].O=[N+:3]=O
product: O=[N+:3]([O-])[Cl:2].[O+]#[C:1]CB(O)O
bonds: broken C1–Cl2; formed Cl2–N3
barrier: 9 kcal/mol
reaction energy: -2 kcal/mol

reactant: O=[N+:5]=[O:4].O[B:3](O)[CH2:1]C(Cl)=[O:2]
product: O=[N+:5]([O:2]C(Cl)=[CH2:1])[O:4][B:3](O)O
bonds: broken C1–B3; formed O2–N5, B3–O4
barrier: 37 kcal/mol
reaction energy: 14 kcal/mol

* * *

reactant: CC(CC(=O)Cl)=[O:1].C[C+:2](C)C
product: C/C(CC(=O)Cl)=[O+:1]/[C:2](C)(C)C
bonds: formed O1–C2
barrier: 2 kcal/mol
reaction energy: -8 kcal/mol

reactant: CC(=O)CC(Cl)=[O:1].C[C+:2](C)[CH3:3]
product: CC(=O)C/C(Cl)=[O+:1]\[CH2:3][CH:2](C)C
bonds: broken C3–H4; formed O1–C3, C2–H4
barrier: 20 kcal/mol
reaction energy: 4 kcal/mol

* * *

reactant: C[C+:4](C)C.ClC(CC[C:2]#[CH:3])=[O:1]
product: C[C:4](C)(C)/[CH:3]=[C:2]1/CCC(Cl)=[O+:1]1
bonds: formed O1–C2, C3–C4
barrier: 3 kcal/mol
reaction energy: -32 kcal/mol

* * *

reactant: C[C+:4]([CH3:3])[CH3:5].FC(F)(F)O[CH2:1]C(Cl)=[O:2]
product: C/[C:4](=[O+:2]/C(Cl)=[CH:1]\OC(F)(F)F)[CH2:5][CH3:3].[H:6][H:7]
bonds: broken C1–H6, C3–C4, C5–H7; formed O2–C4, H6–H7, C3–C5
barrier: 84 kcal/mol
reaction energy: 38 kcal/mol